Computed activation energies (gas phase, no zero-point energy; relative to separate molecules; closed-shell steps only)

C1CC([CH3:1])=[N:2]N1.NC1(Br)C[CH:4]=[CH:3]1>>N[C@]1(Br)C[C@H:4]([N:2]2NCCC2=[CH2:1])[CH2:3]1
broken C1-H5; formed N2-C4, H5-C3
activation energy 43.1 ± 0.8 kcal/mol

* * *

C/[C:2](NN)=[CH:3]/Br.CN(C(=N)F)[OH:1]>>CN(C(=N)F)[O:1][C@@H:3](Br)[C@@H:2](C)NN
broken O1-H4; formed O1-C3, H4-C2
activation energy 64.9 ± 0.9 kcal/mol

* * *

C=[C:1]=C[O:2][CH2:3][NH:4]C>>C=[CH:1]C=[O:2].C[N:4]=[CH2:3]
broken O2-C3, N4-H5; formed C1-H5
activation energy 34.1 ± 0.5 kcal/mol

C=[C:1]=COC[NH:2]C>>C=[C:1]1[CH-]OC[NH+:2]1C
formed C1-N2
activation energy 37.0 ± 0.6 kcal/mol

C=C=C[O:1][CH2:2][NH:3]C>>C=C=C[OH:1].C[N:3]=[CH2:2]
broken O1-C2, N3-H4; formed O1-H4
activation energy 47.9 ± 0.5 kcal/mol

CN[CH2:4][O:3][CH:2]=C=[CH2:1]>>C([CH3:1])#[CH:2].CN[CH:4]=[O:3]
broken C2-O3, C4-H5; formed C1-H5
activation energy 48.7 ± 0.5 kcal/mol

C[NH:3]COC=[C:2]=[CH2:1]>>C[N:3]1COC=[CH:2][CH2:1]1
broken N3-H4; formed C1-N3, C2-H4
activation energy 105.7 ± 0.5 kcal/mol

* * *

CCO[C:1](=[NH:2])[BH:3]PC>>CCO[C:1][NH:2][BH:3]PC
broken C1-B3; formed N2-B3
activation energy 26.9 ± 0.6 kcal/mol

CC[O:1]C(=N)[BH:2][PH:3][CH3:4]>>CC[O+:1]1C(=N)[BH-:2]([CH3:4])[PH:3]1
broken P3-C4; formed O1-P3, B2-C4
activation energy 43.3 ± 0.6 kcal/mol

CCOC(B[PH:2]C)=[NH:1]>>CCOC(/[BH-]=[P:2]/C)=[NH2+:1]
broken P2-H3; formed N1-H3
activation energy 43.8 ± 0.6 kcal/mol

CPBC([O:3][CH2:2][CH3:1])=[NH:4]>>CPBC(=[O:3])[NH2:4].[CH2:1]=[CH2:2]
broken C1-H5, C2-O3; formed N4-H5
activation energy 51.3 ± 0.6 kcal/mol

CPBC([O:2][CH2:1]C)=[NH:3]>>CPBC(=[O:2])[NH:3][CH2:1]C
broken C1-O2; formed C1-N3
activation energy 54.3 ± 0.6 kcal/mol

CCO[C:1](=[NH:2])[BH:3]PC>>CCO[CH:1]1[NH:2][B:3]1PC
broken B3-H4; formed C1-H4, N2-B3
activation energy 55.2 ± 0.6 kcal/mol

* * *

C1CC(=[C:2]([OH:1])[Br:3])C1>>C1CC(=[C:2]=[O:1])C1.[BrH:3]
broken O1-H4, C2-Br3; formed Br3-H4
activation energy 42.6 ± 0.6 kcal/mol

BrC(=C1CC[CH2:2]1)[OH:1]>>BrC(C1=[CH:2]CC1)=[O:1].[H:3][H:4]
broken O1-H3, C2-H4; formed H3-H4
activation energy 58.7 ± 0.5 kcal/mol

BrC([OH:1])=[C:2]1CCC1>>BrC(=[O:1])[CH:2]1CCC1
broken O1-H3; formed C2-H3
activation energy 59.5 ± 0.6 kcal/mol

* * *

C[C:2](C=[CH2:1])([Cl:3])/[C:4](N)=[CH:5]/C>>C[C:2]1=C[CH2:1][C@H:5](C)[C@@:4]1(N)[Cl:3]
broken C2-Cl3; formed C1-C5, Cl3-C4
activation energy 43.5 ± 0.8 kcal/mol

CC(Cl)(/C([NH2:3])=[CH:4]/C)[CH:2]=[CH2:1]>>C[C@]1(Cl)C(=[NH:3])[C@@H:4](C)[C@H:2]1[CH3:1]
broken N3-H5; formed C1-H5, C2-C4
activation energy 56.1 ± 0.6 kcal/mol

C=CC(C)(Cl)/C([NH2:1])=[CH:2]/C>>C=CC(C)(Cl)C(=[NH:1])[CH2:2]C
broken N1-H3; formed C2-H3
activation energy 71.1 ± 0.6 kcal/mol

* * *

FC1=CCC[PH:1][CH:2]1[F:3]>>FC1=CCC[P:1]=[CH:2]1.[FH:3]
broken P1-H4, C2-F3; formed F3-H4
activation energy 52.3 ± 0.6 kcal/mol

FC1=C[CH2:1]CP[CH:2]1[F:3]>>FC1=[CH:2]PC[CH:1]=C1.[FH:3]
broken C1-H4, C2-F3; formed F3-H4
activation energy 60.2 ± 0.6 kcal/mol

FC1=CC[CH2:1][PH:2][CH:3]1[F:4]>>FC1=CC[CH2:1][CH:3]1[PH:2][F:4]
broken C1-P2, C3-F4; formed C1-C3, P2-F4
activation energy 67.1 ± 2.1 kcal/mol

FC1=C[CH2:1][CH2:2][PH:3]C1F>>F/C(=C/[CH3:1])C(F)[P:3]=[CH2:2]
broken C1-C2, P3-H4; formed C1-H4
activation energy 85.6 ± 2.1 kcal/mol

F[CH:3]1PCCC=[C:2]1[F:1]>>F[C:3]1=[C:2]=CCCP1.[FH:1]
broken F1-C2, C3-H4; formed F1-H4
activation energy 89.3 ± 0.6 kcal/mol

* * *

CC/C=[C:1]1/C(C)=C[NH:2]1>>CCC=[C:1]=C(C)C=[NH:2]
broken C1-N2
activation energy 32.6 ± 0.6 kcal/mol

CC/C=C1\N[CH:1]=[C:2]1C>>CC/C=C1\N[C:1][CH:2]1C
broken C1-H3; formed C2-H3
activation energy 65.7 ± 0.6 kcal/mol

CC1=CN/[C:3]1=[CH:2]\C[CH3:1]>>CC1=CN[C:3]12[CH2:1]C[CH2:2]2
broken C1-H4; formed C1-C3, C2-H4
activation energy 79.4 ± 2.1 kcal/mol

CC1=[CH:2]N/C1=C\[CH2:1]C>>CC1=C(/C=[CH:1]\C)N[CH2:2]1
broken C1-H3; formed C2-H3
activation energy 82.2 ± 0.6 kcal/mol